Partners for C#CCOCOC: lowest calculated barriers found (gas phase, no zero-point energy; reactants and products apart; closed-shell steps only)

- methylenetrimethylphosphorane → COCOCC1=CP(C)(C)(C)C1 (barrier 25.1 ± 0.8 kcal/mol, reaction energy -27.0 ± 0.8 kcal/mol)
- hydrogen bromide → C#CCOCBr.CO (barrier 29.6 ± 0.6 kcal/mol, reaction energy 0.5 ± 0.6 kcal/mol)
- imidazole → COCOCC1=C[C@H]2C=N[C@@H]1N2 (barrier 31.0 ± 0.8 kcal/mol, reaction energy -8.2 ± 0.8 kcal/mol)
- isoprene → C=CC(C)(C)C=C=COCOC (barrier 34.3 ± 0.5 kcal/mol, reaction energy -24.3 ± 0.5 kcal/mol)
- hydrogen cyanide → COCOC=C=CC=N (barrier 38.9 ± 0.7 kcal/mol, reaction energy -11.2 ± 0.6 kcal/mol)
- phosphine → COCOC/C=C/P (barrier 53.0 ± 0.6 kcal/mol, reaction energy -36.0 ± 0.6 kcal/mol)
- ethanol → CCO/C=C/COCOC (barrier 53.1 ± 0.4 kcal/mol, reaction energy -32.7 ± 0.4 kcal/mol)
- hydrogen sulfide → C=C(S)COCOC (barrier 56.0 ± 0.6 kcal/mol, reaction energy -35.1 ± 0.6 kcal/mol)
- hydrazine → N[NH2+][C-]1CCOCOC1 (barrier 66.0 ± 0.7 kcal/mol, reaction energy -3.2 ± 0.6 kcal/mol)